Computed reactions, easiest found (gas phase, electronic energies)

C=C(C)[C@@](O)([SiH3])[C@H]1ON1S

| product | barrier (kcal/mol) | reaction energy (kcal/mol) | kind |
|---|---|---|---|
| C=C(C)[C@@]1(O)[C@@H](O[SiH3])N1S | 25.7 ± 2.1 | -54.3 ± 0.7 |  |
| C=C(C)[C@@](O)([SiH3])[C@@H](O)N=S | 28.4 ± 2.1 | -31.9 ± 2.1 |  |